Calculated barriers (gas phase, no zero-point energy; relative to separate molecules)

# COC1=NC(N)(CF)[SiH2]1
  COC(=[SiH2])/N=C(/N)CF   barrier 28.0 ± 0.6 kcal/mol  (ring opening)
  COC1=NCC(=N)[SiH2]1.F   barrier 54.9 ± 0.6 kcal/mol  (loss of hydrogen fluoride)
  COC(=N)[SiH2]/C(N)=C\F   barrier 55.9 ± 0.6 kcal/mol
  COC(=[SiH2])NC(=N)CF   barrier 63.5 ± 0.6 kcal/mol
  COC(=N)[SiH2]C(=N)CF   barrier 66.3 ± 0.6 kcal/mol


# CCC(Cl)(C#CO)CC
  CCC(=C=C=O)CC.Cl   barrier 36.0 ± 0.6 kcal/mol  (loss of hydrogen chloride)
  CCC(=C=C(O)Cl)CC   barrier 40.1 ± 0.6 kcal/mol  ([1,3] shift of a group)
  C=C.CCC(Cl)=C=CO   barrier 55.1 ± 0.6 kcal/mol  (loss of ethylene)
  CCC(Cl)(C=C=O)CC   barrier 62.0 ± 0.6 kcal/mol
  CC[C@]12CC[C@H](O)[C-]1[Cl+]2   barrier 70.0 ± 0.6 kcal/mol
  CC[C@]1(Cl)/C(=C/O)[C@@H]1C   barrier 85.4 ± 0.7 kcal/mol


# C[C@H]1O[C@@H](C)C(=O)[C@](C)(O)O1
  CC(=O)C(=O)[C@H](C)O[C@H](C)O   barrier 47.5 ± 0.4 kcal/mol
  C.C[C@@H]1OC(=O)C(=O)[C@H](C)O1   barrier 88.6 ± 0.5 kcal/mol  (loss of methane)


# CCC(F)BO
  BO.C/C=C/F   barrier 51.0 ± 0.4 kcal/mol
  C/C=C/BO.F   barrier 52.9 ± 0.4 kcal/mol  (loss of hydrogen fluoride)
  CCC1BO1.F   barrier 57.6 ± 0.4 kcal/mol  (loss of hydrogen fluoride)
  CCCB=O.F   barrier 59.9 ± 0.4 kcal/mol  (loss of hydrogen fluoride)
  OB1CCC1F.[H][H]   barrier 72.1 ± 0.5 kcal/mol  (loss of hydrogen)
  CC/C=B/O.F   barrier 84.8 ± 0.4 kcal/mol  (loss of hydrogen fluoride)


# C/C(P)=C/C=O.O=C1[BH2-][S+]=NC1
  C/C(=C/C=O)[PH2]1N2CC(=O)[BH2-][S+]21   barrier 3.5 ± 0.8 kcal/mol  ([2+1] cycloaddition)


# C=C=C(CC)C(OC)SC#N
  C=C(N=C=S)/C(=C/OC)CC   barrier 17.2 ± 0.8 kcal/mol  ([3,3] sigmatropic shift)
  C=C.CC#CC(OC)SC#N   barrier 60.5 ± 0.8 kcal/mol  (loss of ethylene)
  C=C1C(=N)SC(OC)/C1=C\C   barrier 72.9 ± 0.8 kcal/mol
  C#N.C=C=C(CC)C(=S)OC   barrier 80.7 ± 2.1 kcal/mol  (loss of hydrogen cyanide)